Calculated start, saddle point and product (gas phase, electronic energies; ±0.7 kcal/mol)

CNC/C(NC)=C(/F)OC → CN[C@]1([C@H](F)OC)CN1C

23
reactant, positions in Å
C 3.122 1.281 -0.340
N 1.946 0.588 -0.839
C 0.936 0.414 0.199
C -0.287 -0.233 -0.382
N -0.747 0.292 -1.600
C -2.139 0.711 -1.688
C -0.864 -1.275 0.221
F -1.963 -1.857 -0.302
O -0.441 -1.873 1.345
C -1.363 -1.762 2.432
H 3.870 1.342 -1.127
H 2.845 2.297 -0.060
H 3.575 0.802 0.537
H 2.210 -0.323 -1.190
H 0.676 1.415 0.557
H 1.292 -0.163 1.059
H -0.101 1.000 -1.915
H -2.794 -0.154 -1.737
H -2.267 1.287 -2.601
H -2.449 1.328 -0.838
H -0.905 -2.268 3.274
H -1.532 -0.712 2.671
H -2.308 -2.241 2.183

23
transition state, 65.8 kcal/mol above the reactant
C 3.281 0.510 -0.555
N 1.904 0.137 -0.745
C 1.043 0.900 0.142
C -0.298 0.321 -0.186
N -1.252 1.081 -0.667
C -2.598 0.687 -1.055
C -0.171 -1.132 -0.203
F -1.173 -1.783 -0.904
O 0.050 -1.750 1.000
C -1.036 -1.647 1.911
H 3.916 -0.118 -1.178
H 3.472 1.556 -0.841
H 3.611 0.405 0.493
H 0.965 -1.022 -0.713
H 1.039 1.987 -0.079
H 1.286 0.794 1.219
H -1.003 2.052 -0.786
H -2.582 -0.283 -1.536
H -2.984 1.431 -1.745
H -3.246 0.645 -0.180
H -0.713 -2.116 2.834
H -1.282 -0.598 2.102
H -1.917 -2.165 1.528

23
product, 8.3 kcal/mol relative to the reactant
C 1.991 0.943 -1.510
N 1.708 -0.072 -0.506
C 1.513 0.429 0.849
C 0.361 -0.110 0.081
N -0.594 0.844 -0.380
C -1.302 0.555 -1.623
C -0.035 -1.538 0.441
F -1.032 -1.963 -0.428
O -0.461 -1.728 1.738
C -1.488 -0.856 2.180
H 1.781 0.537 -2.498
H 1.412 1.858 -1.368
H 3.053 1.176 -1.457
H 0.820 -2.192 0.303
H 1.517 1.504 0.983
H 1.957 -0.158 1.642
H -1.225 1.121 0.355
H -0.592 0.163 -2.348
H -1.705 1.486 -2.017
H -2.109 -0.172 -1.523
H -1.840 -1.254 3.126
H -1.101 0.152 2.344
H -2.317 -0.829 1.472

Bond lengths, start to saddle to product (Å; atoms in order): N2-H14 1.01, 1.49, 2.44; N2-C4 2.42, 2.28, 1.47; C7-H14 3.51, 1.25, 1.09


C=CC(CC(C)=O)OC=N → C/C=C/CC(C)=O.N=C=O (loss of isocyanic acid)

21
reactant, positions in Å
C 2.358 -1.573 1.127
C 1.087 -1.181 1.157
C 0.467 -0.318 0.106
O -0.176 0.820 0.707
C 0.652 1.783 1.161
N 0.174 2.751 1.815
C -0.636 -1.031 -0.659
C -1.198 -0.098 -1.722
C -2.582 0.439 -1.508
O -0.515 0.204 -2.675
H 2.770 -2.213 1.894
H 3.019 -1.267 0.326
H 0.429 -1.484 1.965
H 1.224 0.025 -0.605
H 1.701 1.634 0.900
H 0.919 3.394 2.058
H -0.211 -1.901 -1.156
H -1.406 -1.356 0.040
H -2.873 1.074 -2.338
H -2.591 1.004 -0.574
H -3.289 -0.384 -1.395

21
transition state, 46.2 kcal/mol above the reactant
C 2.324 -0.524 1.241
C 1.208 -1.238 0.828
C 0.565 -0.778 -0.302
O -0.129 1.034 0.495
C 0.652 1.559 1.311
N 0.657 2.671 1.943
C -0.783 -1.230 -0.741
C -1.341 -0.269 -1.787
C -2.662 0.378 -1.502
O -0.701 -0.054 -2.791
H 2.797 -0.721 2.193
H 2.935 -0.023 0.501
H 0.674 -1.859 1.535
H 1.136 -0.225 -1.035
H 1.577 0.797 1.551
H 1.476 2.730 2.537
H -0.689 -2.204 -1.229
H -1.444 -1.335 0.118
H -3.000 0.934 -2.371
H -2.528 1.050 -0.654
H -3.402 -0.371 -1.216

21
product, -20.0 kcal/mol relative to the reactant
C 2.434 -0.564 1.892
C 1.071 -0.782 1.320
C 0.811 -0.896 0.018
O -1.388 1.638 1.491
C -0.494 2.154 0.945
N 0.441 2.772 0.483
C -0.562 -1.082 -0.537
C -1.001 0.033 -1.466
C -2.438 -0.003 -1.911
O -0.248 0.918 -1.812
H 2.690 -1.348 2.605
H 3.189 -0.551 1.108
H 0.244 -0.832 2.023
H 1.623 -0.824 -0.696
H 2.481 0.385 2.428
H 0.798 2.506 -0.423
H -0.637 -2.011 -1.113
H -1.301 -1.162 0.264
H -2.591 0.677 -2.743
H -3.062 0.310 -1.071
H -2.738 -1.014 -2.182

Changing bonds at start, saddle and product (Å; atoms numbered as listed): C3-O4 1.44, 2.10, 3.66; C5-H15 1.09, 1.22, 3.77; C1-H15 3.28, 1.55, 1.09


CO/N=C/[C@H]1[C@H](C)N(S)[C@@H]1Cl → CO/N=C/C1=CN(S)C1C.Cl (loss of hydrogen chloride)

22
reactant, positions in Å
C -3.627 0.981 1.592
O -2.594 1.542 0.797
N -1.763 0.511 0.367
C -0.826 0.961 -0.369
C 0.200 0.046 -0.936
C 1.608 0.175 -0.278
C 2.783 0.151 -1.228
N 1.298 -1.093 0.415
S 2.412 -2.206 0.997
C 0.167 -1.399 -0.410
Cl 0.477 -2.605 -1.736
H -4.267 1.813 1.868
H -4.195 0.247 1.020
H -3.217 0.512 2.485
H -0.757 2.026 -0.581
H 0.224 0.117 -2.022
H 1.695 1.003 0.429
H 3.711 -0.001 -0.676
H 2.677 -0.653 -1.956
H 2.852 1.101 -1.757
H 2.165 -2.044 2.306
H -0.717 -1.761 0.099

22
transition state, 34.7 kcal/mol above the reactant
C -4.086 1.246 0.691
O -2.806 1.688 0.264
N -1.907 0.632 0.391
C -0.820 0.890 -0.227
C 0.237 -0.126 -0.278
C 1.724 0.069 0.145
C 2.811 0.175 -0.886
N 1.550 -1.293 0.766
S 2.634 -2.567 1.071
C 0.266 -1.344 0.486
Cl 0.624 -1.766 -2.711
H -4.717 2.129 0.680
H -4.482 0.499 0.003
H -4.035 0.832 1.696
H -0.692 1.824 -0.768
H 0.322 -0.659 -1.393
H 1.831 0.793 0.952
H 3.788 0.045 -0.420
H 2.667 -0.558 -1.676
H 2.775 1.172 -1.325
H 3.039 -2.107 2.265
H -0.414 -2.153 0.701

22
product, 13.9 kcal/mol relative to the reactant
C -3.826 0.999 -0.985
O -2.550 1.536 -0.658
N -1.711 0.497 -0.277
C -0.523 0.922 -0.034
C 0.530 0.040 0.378
C 1.987 0.304 0.701
C 2.926 0.535 -0.455
N 1.989 -1.110 1.252
S 3.172 -2.271 0.862
C 0.664 -1.244 0.798
Cl -2.661 -2.467 0.064
H -4.442 1.856 -1.237
H -3.753 0.325 -1.838
H -4.251 0.471 -0.133
H -0.306 1.980 -0.156
H -2.292 -1.217 -0.105
H 2.156 1.018 1.510
H 3.963 0.469 -0.127
H 2.759 -0.203 -1.237
H 2.759 1.528 -0.873
H 3.669 -2.414 2.097
H 0.049 -2.127 0.881

Bond lengths, start to saddle to product (Å; atoms in order): C5-H16 1.09, 1.24, 3.13; C10-Cl11 1.82, 3.24, 3.62; Cl11-H16 2.75, 1.75, 1.31